Substituent effects on [R]C(C)=O with phenol (addition), calculated (electronic energies, gas phase; relative to separate molecules; lowest routes found; ±0.5 kcal/mol)

R = trifluoromethyl: CC(=O)C(F)(F)F.Oc1ccccc1 → C[C@](O)([C@H]1C=CC=CC1=O)C(F)(F)F

barrier, kcal/mol
CC(=O)C(F)(F)F.Oc1ccccc1 → C[C@](O)([C@H]1C=CC=CC1=O)C(F)(F)F: 22
CC=O.Oc1ccccc1 → C[C@H](O)[C@@H]1C=CC=CC1=O: 23
CC(=O)C(C)=O.Oc1ccccc1 → CC(=O)[C@](C)(O)[C@@H]1C=CC=CC1=O: 22
CC(=O)C=O.Oc1ccccc1 → C[C@](O)(C=O)[C@@H]1C=CC=CC1=O: 21
CC(C)=O.Oc1ccccc1 → CC(C)(O)C1C=CC=CC1=O: 24